Lowest calculated barriers found (electronic energies, gas phase; reactants and products apart; machine-learned potential)

product, barrier, reaction energy (kcal/mol)

Reactions of CC(Br)B1CCOC1
CC1COCCB1Br	26.9 ± 0.6	-26.9 ± 0.6
CC1CCOCB1Br	29.7 ± 0.6	-22.9 ± 0.6
Br.C=CB1CCOC1	44.2 ± 0.6	+21.5 ± 0.6
CC(Br)[B-]1=CC[OH+]C1	58.2 ± 0.6	+47.2 ± 0.6

Reactions of CC(F)(S)C1CC1
CC(=S)C1CC1.F	41.8 ± 0.5	+8.6 ± 0.5
C=C(S)C1CC1.F	56.4 ± 0.5	+15.9 ± 0.5
CC(S)=C1CC1.F	63.0 ± 0.5	+24.0 ± 0.5
C=C(F)C1CC1.S	68.5 ± 0.6	+22.2 ± 0.5
C[C@]1(F)CC[C@H]1S	70.5 ± 2.1	-4.7 ± 0.5
CC(F)=C1CC1.S	74.8 ± 2.1	+32.4 ± 0.5
C/C(S)=C/CCF	76.1 ± 0.5	-4.5 ± 0.5
C.FC(=S)C1CC1	91.3 ± 2.1	+13.3 ± 0.5
FC(CS)C1CC1	91.5 ± 0.5	+3.2 ± 0.5

Reactions of C=C=C=C(C)C(C)CO
C=C=C/C(C)=C/C.C=O	42.8 ± 0.4	+9.9 ± 0.4
C=CC#CC.C=CCO	54.2 ± 0.4	+18.1 ± 0.4
C=C=C[C@]1(C)OC[C@H]1C	63.0 ± 0.4	+0.4 ± 0.4
C=C=C=C(C)CC.C=O	92.9 ± 0.4	+19.3 ± 0.4

Reactions of BrC1CNSC1.S=C=CS
[S-]/C(=C\S)[NH+]1CC(Br)CS1	6.9 ± 0.7	-6.3 ± 0.7